Calculated reaction path (gas phase, no zero-point energy; ±1.4 kcal/mol)

CC(=O)NC=C=CC1CO1 → CC(=O)N/C=C/C=C\C=O

Reactant (Å):
C -1.24 -0.04 0.13
C -0.64 0.73 1.00
C -0.05 1.49 1.89
N -0.78 -0.26 -1.17
C -1.46 -1.06 -2.05
C -0.83 -1.21 -3.41
O -2.51 -1.60 -1.75
C 1.00 1.00 2.83
C 2.35 0.67 2.37
O 1.40 -0.35 2.70
H -2.16 -0.57 0.36
H -0.31 2.54 1.97
H 0.09 0.16 -1.45
H 0.14 -0.72 -3.48
H -0.71 -2.27 -3.62
H -1.50 -0.79 -4.15
H 0.89 1.34 3.86
H 3.18 0.76 3.05
H 2.57 0.76 1.31

Transition state (Å), 48 kcal/mol above it:
C -1.03 0.12 -0.05
C -0.49 0.78 0.95
C -0.52 1.45 2.15
N -0.39 -0.16 -1.26
C -1.00 -0.90 -2.24
C -0.18 -1.14 -3.47
O -2.13 -1.32 -2.11
C 0.51 1.23 3.03
C 1.59 0.32 2.56
O 1.55 -0.74 3.33
H -2.03 -0.30 0.01
H -1.27 2.21 2.33
H 0.55 0.17 -1.39
H 0.83 -0.74 -3.40
H -0.13 -2.21 -3.65
H -0.68 -0.68 -4.32
H 0.52 1.60 4.05
H 2.57 0.81 2.41
H 1.18 0.09 1.49

Product (Å), at -44 kcal/mol:
C -0.66 0.14 -0.11
C 0.20 0.15 0.92
C -0.26 0.36 2.27
N -0.30 -0.06 -1.42
C -1.22 -0.10 -2.45
C -0.64 -0.40 -3.81
O -2.40 0.07 -2.25
C 0.47 0.38 3.40
C 1.92 0.17 3.46
O 2.56 0.22 4.49
H -1.73 0.28 0.03
H -1.33 0.52 2.37
H 0.67 -0.20 -1.64
H 0.39 -0.07 -3.90
H -0.68 -1.47 -3.97
H -1.26 0.09 -4.56
H -0.00 0.55 4.36
H 2.43 -0.05 2.50
H 1.26 0.00 0.73

Bond lengths, start to saddle to product (Å; atoms in order): C8–O10 1.42, 2.25, 2.36; C9–H19 1.08, 1.17, 2.81; C2–H19 3.22, 1.88, 1.08